Calculated relative energies of isomers, kJ/mol (electronic energies, gas phase; best shapes found; from a machine-learned potential)

| isomer | energy |
|---|---|
| O=C1CSCC1S | 0 |
| OC1CSCC1=S | 33 ± 2 |
| OC1CSC=C1S | 38 ± 2 |
| OC1(S)C=CSC1 | 45 ± 2 |
| S[C@]12CSC[C@H]1O2 | 98 ± 2 |
| CSCC1OC1=S | 158 ± 2 |

| isomer | energy |
|---|---|
| C=C(C)C(C)B(C)N | 0 |
| CCC1(C)CNB1C | 60 ± 2 |
| CC[B-]1(C)[NH2+]C=C1C | 150 ± 2 |
| CC1[B-]2(C)[NH2+]CC12C | 193 ± 2 |
| CB1[NH2+][CH-][C@H](C)[C@@H]1C | 348 ± 2 |

| isomer | energy |
|---|---|
| FC1(F)COCC12CCNC2 | 0 |
| C=NCCC1COCC1(F)F | 49 ± 3 |
| C=NCCC(C)C(F)(F)C=O | 57 ± 3 |
| C=NCCC(=C)C(F)(F)CO | 86 ± 3 |

| isomer | energy |
|---|---|
| CN1CC[SiH2]1 | 0 |
| C=NCC[SiH3] | 63 ± 1 |
| C=[NH+][CH-]C[SiH3] | 181 ± 2 |

| isomer | energy |
|---|---|
| C[C@H]1[C@H](O)OCN1N | 0 |
| C[C@H]1[C@@H](O)OCN1N | 6 ± 2 |
| CC(C=O)N(N)CO | 27 ± 2 |
| C/C(=C\O)N(N)CO | 62 ± 2 |

| isomer | energy |
|---|---|
| C=C(Br)C(=O)[BH-]([OH2+])S | 0 |
| C=C(Br)C(O)(O)BS | 36 ± 2 |
| CC1(Br)B(S)C1(O)O | 100 ± 2 |